Computed reactions and their energies (electronic energies, gas phase; reactants and products apart; from a machine-learned potential, ±0.6 kcal/mol)

reactant: C[C@](N)(N=O)[C@H](O)F
product: C/C(N)=N/O.O=CF
reaction energy: -16.0 kcal/mol

reactant: C[C@](N)(N=O)[C@H](O)F
product: C=C(N)C(O)F.N=O
reaction energy: 27.0 kcal/mol

reactant: C[C@](N)(N=O)[C@H](O)F
product: CC(N)(C=O)N=O.F
reaction energy: 11.9 kcal/mol

reactant: C[C@](N)(N=O)[C@H](O)F
product: C[C@]1([C@H](O)F)NN1O
reaction energy: 20.3 kcal/mol


reactant: CCN1C=N1.NCCCN
product: CCN1NC1NCCCN
reaction energy: -35.4 kcal/mol

reactant: CCN1C=N1.NCCCN
product: CC/N=C/NC(CN)CN
reaction energy: -75.6 kcal/mol

reactant: CCN1C=N1.NCCCN
product: CCN/C=N\C(CN)CN
reaction energy: -69.8 kcal/mol